Computed reactant, transition state and product (electronic energies, gas phase; ±0.6 kcal/mol)

CC(C)=C([SiH3])C(C)Br → Br.C=C(C)/C([SiH3])=C\C (loss of hydrogen bromide)

21
reactant, positions in Å
C 0.20 -1.51 -1.31
C -0.44 -0.25 -0.78
C -1.37 0.38 -1.77
C -0.24 0.27 0.44
Si -1.21 1.78 0.99
C 0.73 -0.28 1.46
C 2.18 -0.38 1.01
Br 0.13 -2.04 2.16
H -0.54 -2.09 -1.86
H 1.00 -1.25 -2.01
H 0.61 -2.14 -0.52
H -1.70 1.38 -1.49
H -2.26 -0.24 -1.90
H -0.90 0.45 -2.75
H -2.67 1.59 0.84
H -0.83 2.99 0.23
H -0.91 2.02 2.42
H 0.69 0.32 2.36
H 2.31 -1.05 0.17
H 2.51 0.62 0.70
H 2.80 -0.72 1.83

21
transition state, 38 kcal/mol above the reactant
C 0.25 -1.29 -1.27
C -0.24 0.01 -0.97
C -1.33 0.55 -1.83
C -0.02 0.59 0.31
Si -1.34 1.69 1.06
C 0.97 0.17 1.17
C 2.32 -0.41 0.87
Br -0.45 -2.57 1.48
H -0.23 -1.90 -0.32
H -0.08 -1.71 -2.22
H 1.28 -1.52 -1.04
H -1.52 1.61 -1.65
H -2.26 0.01 -1.62
H -1.10 0.40 -2.88
H -2.69 1.13 0.85
H -1.30 3.03 0.43
H -1.05 1.81 2.49
H 0.84 0.44 2.21
H 2.35 -1.45 1.18
H 2.58 -0.33 -0.18
H 3.06 0.14 1.45

21
product, 14 kcal/mol relative to the reactant
C 0.31 -1.27 -1.36
C -0.18 -0.08 -0.97
C -0.99 0.77 -1.91
C -0.02 0.43 0.41
Si -1.52 1.12 1.29
C 1.15 0.46 1.07
C 2.50 0.07 0.55
Br -1.46 -3.00 1.53
H -1.13 -2.23 0.38
H 0.16 -1.63 -2.37
H 0.89 -1.89 -0.69
H -0.55 1.77 -1.98
H -2.01 0.90 -1.54
H -1.04 0.33 -2.90
H -2.69 0.22 1.13
H -1.90 2.44 0.74
H -1.19 1.27 2.72
H 1.15 0.83 2.09
H 2.83 -0.87 1.01
H 2.51 -0.06 -0.53
H 3.24 0.82 0.83

Bond lengths, start to saddle to product (Å; atoms in order): C1–H11 1.08, 1.08, 1.08; C6–Br8 1.99, 3.11, 4.36; Br8–H11 2.73, 3.23, 3.41